Loss of nitrogen, calculated reaction energy (gas phase, electronic energies; products apart; closed-shell steps only)

reaction energy in kcal/mol
N=NC1(/C=C/SN)CC1>>N#N.NSCC=C1CC1  -39.8 ± 0.6
C=NC1(SN=N)CN1>>C=NC1(S)CN1.N#N  -56.4 ± 0.6
N=NC1C2=C1C(N)=C=C2>>N#N.NC1=C=CC2=CC12  -67.2 ± 2.2
CC(=O)C(C)CNN=N>>CC(=O)C(C)CN.N#N  -57.5 ± 0.6
C[C@H](O)[C@@](C=N)(N=N)NO>>CC(O)/C(=C/[NH-])[NH2+]O.N#N  -27.8 ± 0.7
C=NC1(SN=N)CN1>>C=NC(=S)NC.N#N  -86.7 ± 0.6